Computed reactions and their energies (gas phase, electronic energies; products apart, ions in contact)

Reactions of CC12CCC=C(CO1)P2#[N+][S-]

| product | reaction energy (kJ/mol) | kind |
|---|---|---|
| C=CC(COC(=C)C)=P#[N+][S-] | 17 ± 9 |  |
| CC1=CCC=C(CO)P1#[N+][S-] | -105 ± 9 |  |

Reactions of CC1=C(O)CC=N1

| product | reaction energy (kJ/mol) | kind |
|---|---|---|
| CC1=NCC=C1O | -15 ± 2 | [1,5] hydrogen shift |
| CC1=NC=CC1O | 20 ± 2 | [1,5] hydrogen shift |
| C=C1N=CCC1=O.[H][H] | 104 ± 2 | loss of hydrogen |
| CC1=NCCC1=O | -54 ± 2 | [1,5] hydrogen shift |
| C/C=N\C(C)=C=O | 76 ± 2 |  |

Reactions of C=C(CC[O-])C(F)(F)F

| product | reaction energy (kJ/mol) | kind |
|---|---|---|
| [CH-]=C(CCO)C(F)(F)F | 32 ± 3 | [1,5] hydrogen shift |
| FC(F)(F)[C-]1CCOC1 | 8 ± 3 | ring closure (ring of 5) |
| C=C([CH-]CO)C(F)(F)F | 1 ± 3 | [1,3] hydrogen shift |
| C=C.C=C([O-])C(F)(F)F | -34 ± 3 | loss of ethylene |
| C1CO1.C=[C-]C(F)(F)F | 196 ± 3 |  |
| C=C(C[CH-]O)C(F)(F)F | 143 ± 3 | [1,2] hydrogen shift |

Reactions of NC1=C(F)SCC1

| product | reaction energy (kJ/mol) | kind |
|---|---|---|
| NC1(C(F)=S)CC1 | 48 ± 2 | [1,3] shift of a group |